Computed reactions and their energies (electronic energies, gas phase; relative to separate molecules; machine-learned potential)

C[C:1]1([OH:2])OC[O:3]1.O=C(Br)N1[PH:4][S:5]1>>C[C:1](OC[O:3][PH:4]N(C(=O)Br)[SH:5])=[O:2]
broken C1-O3, O2-H6, P4-S5; formed O3-P4, H6-S5
reaction energy -211 ± 4 kJ/mol

C1=[CH:1][CH2:2]C2=C1CCO2>>C1=C2CCOC2=[CH:2][CH2:1]1
broken C2-H3; formed C1-H3
reaction energy -14 ± 1 kJ/mol

C1=C[CH2:2][C:1]2=C1CCO2>>C1=C2CCO[CH:1]2[CH:2]=C1
broken C2-H3; formed C1-H3
reaction energy 25 ± 1 kJ/mol